Calculated reactions (gas phase, no zero-point energy; from a machine-learned potential)

Start: O=C(O)CB[SiH3]
1. C=C=O.OB[SiH3]; barrier 57 ± 2 kJ/mol  (loss of ketene)
2. OC(O)=CB[SiH3]; barrier 205 ± 2 kJ/mol  ([1,3] hydrogen shift)


Start: Nc1ccc(CC(S)N=O)cc1
1. Nc1ccc(CC([S-])[NH+]=O)cc1; barrier 108 ± 4 kJ/mol  ([1,3] hydrogen shift)
2. C=C1C=CC(N)=CC1O/N=C\S; barrier 184 ± 4 kJ/mol  ([3,3] sigmatropic shift)
3. C=C1C=CC(N)=CC1.O=NC=S; barrier 243 ± 4 kJ/mol
4. Nc1ccc(C/C(S)=N\O)cc1; barrier 261 ± 4 kJ/mol  ([1,3] hydrogen shift)
5. N=C1C=CC(CC(S)N=O)=CC1; barrier 346 ± 4 kJ/mol  ([1,3] hydrogen shift)


Start: NC(=O)C(Cc1ccncc1)N=O
1. N=C=O.O/N=C\Cc1ccncc1; barrier 169 ± 4 kJ/mol  (loss of isocyanic acid)
2. NC(=O)C(C=C1C=C[N-]C=C1)[NH+]=O; barrier 177 ± 4 kJ/mol  ([1,3] hydrogen shift)
3. N=C(O)C(Cc1ccncc1)N=O; barrier 202 ± 4 kJ/mol  ([1,3] hydrogen shift)


Start: CN(B(O)C(C)(O)S)C(N)=O
1. C/[N+](=C(\N)O)[B-]1(O)SC1(C)O; barrier 140 ± 3 kJ/mol
2. CC(=S)B(O)N(C)C(N)=O.O; barrier 157 ± 3 kJ/mol  (loss of water)
3. CN1B(O)[C@](C)(O)S[C@]1(N)O; barrier 184 ± 3 kJ/mol
4. CN(B(O)C(C)(O)S)C(=N)O; barrier 188 ± 3 kJ/mol  ([1,3] hydrogen shift)
5. CC(=O)B(O)N(C)C(N)=O.S; barrier 219 ± 3 kJ/mol  (loss of hydrogen sulfide)
6. C/C([SH+]O)=[B-](\O)N(C)C(N)=O; barrier 301 ± 3 kJ/mol  ([1,2] shift of a group)
7. C.CN(B(O)C(O)=S)C(N)=O; barrier 359 ± 9 kJ/mol  (loss of methane)